Isomers, calculated energies in kcal/mol (electronic energies, gas phase; best shapes found; machine-learned potential)

isomer,energy
C/C=C/C1OB1C,0.0
C/C=C/[BH-](C)C#[O+],8.3 ± 0.5
C/C=C/B(C)C=O,13.2 ± 0.5
C=C/C=[B-](/C)C=[OH+],35.4 ± 2.1
C=C[C@@H]1B(C)[C@H]1O,45.7 ± 0.5

isomer,energy
CC1CN=C(N(C)C)C1,0.0
C=C(C)CC(=N)N(C)C,13.1 ± 0.6
C=C1CNC(N(C)C)C1,20.8 ± 0.6
C=C(C)/C=C(/N)N(C)C,24.0 ± 0.6

isomer,energy
N=C=CC(=N)N=C=O,0.0
N=C=C1C(=O)N=C1N,13.7 ± 0.6
N=C=C=C(N)N=C=O,14.4 ± 0.6
N=C(C#CN)N=C=O,14.8 ± 0.6
Nc1c#c[nH]c(=O)n1,33.2 ± 0.6
N#COC(=N)C#CN,40.7 ± 0.6

isomer,energy
C/N=C/C=N,0.0
C=N/C=C/N,2.3 ± 0.3
CN=C=CN,17.4 ± 0.3
CN[C]C=N,33.4 ± 0.3

isomer,energy
CC1=CC(F)=C2CC12C,0.0
C=C1C=C=C(F)CC1C,0.7 ± 0.6
C/C=C\C(F)=C1C=C\1C,14.9 ± 0.6
C[C@@H]1C=C(F)C2=C[C@]21C,21.1 ± 0.6

isomer,energy
C[Si@@H]1C[C@@H]2C=C[C@@]1(C)C2,0.0
CC1=C[C@@H]2C[C@@H]2C[Si@H]1C,12.0 ± 0.7
C=[SiH]CC1CC=C(C)C1,35.4 ± 0.6
C[SiH](C)C1(C)C=C=CC1,68.2 ± 2.1

isomer,energy
O/C([SiH3])=C\C1CCCO1,0.0
O=C([SiH3])/C=C/CCCO,7.1 ± 0.6
O=C([SiH3])/C=C\CCCO,8.7 ± 0.6

isomer,energy
CC(=O)C(C)=C=S,0.0
CSC#CC(C)=O,20.8 ± 0.5
COC(C)=C=C=S,27.3 ± 0.5

isomer,energy
C#CCC(C)(C)Br,0.0
CC(C)=C=CCBr,0.4 ± 0.5
C#CCC(C)CBr,2.9 ± 0.5
C#CC(C)(C)CBr,3.0 ± 0.5
C=C1CC1(C)CBr,6.4 ± 0.5
CC1(C)C/C1=C\Br,6.8 ± 0.5

isomer,energy
C=CC(/C=N\C)CC=O,0.0
C=N[C@@H]1[C@H](C)[C@H]1CC=O,2.4 ± 0.6
C=CC(/C=C\O)/C=N\C,8.2 ± 0.6
C=CC(/C=N\C)/C=C/O,9.2 ± 0.6